Isomers, calculated energies in kJ/mol (electronic energies, gas phase; best shapes found)

isomer,energy
CC(P)CCC(N)=O,0
CCC(C)(P)C(N)=O,2 ± 2
C[C@]1(P)CC[C@]1(N)O,114 ± 2

isomer,energy
C1=C[C@H]2S[C@H]2CC1,0
SC1C=CC=CC1,7 ± 2
SC1C=CCC=C1,9 ± 2
C1=C[C@H]2C[C@@H](C1)S2,34 ± 2
SC1=C[C@H]2C[C@H]2C1,52 ± 2
S[C@H]1[C@H]2C=CC[C@@H]12,66 ± 2

isomer,energy
CC(C(=O)NBr)C(=S)S,0
C[C@H](C(=S)S)[C@@]1(Br)NO1,177 ± 3
C[C@H]1[C@]2(Br)NO[C@@]1(S)S2,185 ± 3

isomer,energy
C1CCPC1,0
CCP1CC1,60 ± 1
C/C=P/CC,70 ± 1
C/C=P\CC,72 ± 1
C=CPCC,80 ± 1

isomer,energy
C1=CC(c2cccs2)C=CC1,0
C1=C(c2cccs2)C[C@H]2C[C@@H]12,25 ± 3
C1=C[C@H]2[C@@H](C1)[C@@H]2c1cccs1,41 ± 3
S=CC=C=CC1C=CCC=C1,194 ± 3

isomer,energy
CCC(=O)C(NN)ON,0
CC/C(O)=C(/NN)ON,36 ± 3
CC/C(O)=C(\NN)ON,46 ± 3
CC[C@]1(O)NN[C@H]1ON,48 ± 3